Calculated reactions (gas phase, no zero-point energy; closed-shell steps only; machine-learned potential, ±1.1 kcal/mol)

reaction, barrier (kcal/mol)
COC(=O)[C@H]1C(=O)N[C@@H]1c1ccc(N)cc1 >> COC(=O)CC(N=C=O)c1ccc(N)cc1  100.4